Isomers, calculated energies in kcal/mol (gas phase, electronic energies; best shapes found; ±0.5 kcal/mol)

C=N/C(C)=C/C=O < C=NC(=C)/C=C\O ≈ C=NC(=C)CC=O < C=NC(=C)/C=C/O < C/N=C1/C=C(O)C1 < C=NC1=CC(O)C1 < O[C@@H]1CC2=NC[C@@H]21
0, 5, 5, 9, 13, 20, 48